Loss of ammonia, calculated (electronic energies, gas phase; products apart; closed-shell steps only; ±0.6 kcal/mol)

reaction energy, barrier in kcal/mol
- C/C=C(/ON)C(N)O → C/C=C(\C=O)ON.N: 10, 39
- N[C@@H]1CC[SiH2][C@]1(N)CCF → N.NC1(CCF)C=CC[SiH2]1: 14, 77
- C/C(CF)=C(\N)C(C)N → C=C/C(N)=C(/C)CF.N: 16, 72
- N/N=C/C(N)(S)CO → N.N#CC(N)(S)CO: -13, 60
- CC(N)CCCF → C=CCCCF.N: 17, 72
- C/C=C(\F)C(C)(N)C(C)=O → C=C(C(C)=O)/C(F)=C/C.N: 15, 70
- CCC(CN)/C(C)=N/C → C=C(CC)/C(C)=N/C.N: 12, 68
- C=C=C(O)C1(N)CCNC1 → C=C=C(O)C1=CCNC1.N: 14, 74
- CC[C@@H](C#COC)[C@@H](N)C=O → CC/C(C#COC)=C/C=O.N: 7, 67
- C#CC(C)(N)C(C)(F)F → C#CC(=C)C(C)(F)F.N: 16, 76